Calculated reactions (gas phase, no zero-point energy; machine-learned potential)

FC1CC1=C=CP
  CC(F)C#CC=P   barrier 47.3 ± 0.5 kcal/mol
  FC1C/C1=C\C=P   barrier 48.1 ± 0.5 kcal/mol  ([1,3] hydrogen shift)
  FCCC#CC=P   barrier 52.7 ± 2.1 kcal/mol
  F[C@@H]1CC#C[C@H]1P   barrier 67.6 ± 0.5 kcal/mol  ([1,3] shift of a group)
  F.PC#CC1=CC1   barrier 73.9 ± 0.5 kcal/mol  (loss of hydrogen fluoride)
  F.PC=C=C1C=C1   barrier 75.6 ± 0.5 kcal/mol  (loss of hydrogen fluoride)